Addition, calculated reaction energy (gas phase, no zero-point energy; relative to separate molecules; from a machine-learned potential, ±0.8 kcal/mol)

reaction energy in kcal/mol
CC1=CSCC1.O=C/C=C\O>>C=C1CCS[C@@H]1[C@@H](C=O)CO  -13
C/C(F)=C(\N)Cl.C1=CCC1>>C[C@@H](F)[C@](N)(Cl)[C@H]1C=CC1  -31
NC1=CCCP1.OC1(S)C=CC1>>N[C@@H]1PCC[C@H]1S[C@@]1(O)C=CC1  -16
C=CC(C)F.N=C1[C@H]2N[C@@H]12>>C/C(F)=C/C[C@]1(N)[C@@H]2N[C@@H]21  -32
C=C(O)OCN.CC=C=CC=S>>C=C(OCN)O/C(=C/C)CC=S  -16
CN1C=NO1.N#CC1=C(S)N1>>CN1ON[C@@H]1[C@@]1(C#N)N=C1S  -43